Calculated reactions, lowest barriers found (gas phase, no zero-point energy; reactants and products apart; closed-shell steps only)

reaction, barrier, reaction energy (eV)
CNOC/C=N/OC(=O)C=O -> CNOCC#N.O=CC(=O)O | 1.44 ± 0.03 | -1.45 ± 0.03
CNOC/C=N/OC(=O)C=O -> CN.O=C/C=N/OC(=O)C=O | 2.40 ± 0.03 | -1.08 ± 0.03
CNOC/C=N/OC(=O)C=O -> C=N.O=CC(=O)O/N=C/CO | 2.50 ± 0.03 | -0.80 ± 0.03
C#C[C@H]1CC[C@H]1CC(C)=O -> C#C[C@H]1CC[C@H]1CC(=C)O | 3.03 ± 0.02 | +0.50 ± 0.02
O=C(Br)[C@]12CO[C@@]1(Cl)C2 -> C=C(CC(=O)Cl)C(=O)Br | 0.61 ± 0.03 | -1.85 ± 0.03
O=C(Br)[C@]12CO[C@@]1(Cl)C2 -> O=C1CO[C@@]2(Cl)C[C@@]12Br | 3.43 ± 0.03 | -0.42 ± 0.03
CC(N)([SiH3])Cl.O=Cc1ccco1 -> CC(N)(Cl)[SiH2]OCc1ccco1 | 1.33 ± 0.04 | -1.82 ± 0.04
CC(N)([SiH3])Cl.O=Cc1ccco1 -> CC(N)(Cl)[SiH2]O/C=C1\CC=CO1 | 1.45 ± 0.04 | -1.14 ± 0.04
CC(N)([SiH3])Cl.O=Cc1ccco1 -> C[C@]([SiH3])(Cl)N[C@@H]1C=CO[C@H]1C=O | 2.70 ± 0.04 | +0.24 ± 0.04
C=C(Br)OC(=C)C(C)C -> C#CC(C)C.CC(=O)Br | 2.12 ± 0.03 | +0.39 ± 0.03
C=C(Br)OC(=C)C(C)C -> C=C=C(C)C.CC(=O)Br | 2.24 ± 0.03 | +0.29 ± 0.03
C=C(Br)OC(=C)C(C)C -> CC(C)[C-]1CCC(Br)=[O+]1 | 2.51 ± 0.03 | +1.19 ± 0.09
C=C(Br)OC(=C)C(C)C -> C#CBr.CC(=O)C(C)C | 2.87 ± 0.03 | +1.09 ± 0.03
C=C(Br)OC(=C)C(C)C -> C=C(Br)CC(=O)C(C)C | 2.97 ± 0.03 | -0.87 ± 0.03
C=C(Br)OC(=C)C(C)C -> C#CC(C)C.C=C(O)Br | 3.11 ± 0.03 | +1.31 ± 0.03
C=C(Br)OC(=C)C(C)C -> C=C(CC(=O)Br)C(C)C | 3.12 ± 0.03 | -1.11 ± 0.03
N[C@H]1CC[C@H]1C(=O)O -> CCC(C=N)C(=O)O | 2.84 ± 0.09 | -0.31 ± 0.02
N[C@H]1CC[C@H]1C(=O)O -> O.O=C1N[C@H]2CC[C@@H]12 | 2.88 ± 0.02 | +1.03 ± 0.02
N[C@H]1CC[C@H]1C(=O)O -> NC1CCC1=C(O)O | 3.39 ± 0.02 | +0.96 ± 0.02